Calculated reactions and barriers (electronic energies, gas phase; relative to separate molecules; closed-shell steps only; ±4 kJ/mol)

reactant: CO/[C:1](F)=N/[OH:2].SC1ON[C:4]1=[O:3]
product: CO[C@@:1](F)(N=[O:2])[C@:4]1([OH:3])NO[C@H]1S
bonds: broken O2–H5; formed C1–C4, H5–O3
barrier: 184 kJ/mol
reaction energy: 48 kJ/mol

reactant: CO/[C:1](F)=N/[OH:2].SC1ON[C:4]1=[O:3]
product: CO[C@:1](F)(N=[O:2])[O:3][C@H:4]1NO[C@H]1S
bonds: broken O2–H5; formed C1–O3, H5–C4
barrier: 240 kJ/mol
reaction energy: 64 kJ/mol